Isomers by computed energy, kcal/mol (gas phase, electronic energies; best shapes found; ±0.6 kcal/mol)

isomer,energy
CC(C)=CN=C(C)C,0
C=C(C)/N=C/C(C)C,4
CC1=NC(C(C)C)C1,7
CC(C)=N[C@@H]1C[C@H]1C,12
CC(C)=N[C@@H]1C[C@@H]1C,13

isomer,energy
CC(=O)C(F)(CBr)C(C)=C=S,0
CC(=C=S)C(F)(CBr)CC=O,6
CC(=C=S)[C@@](F)(CBr)[C@H]1CO1,27
C[C@]12C(=S)[C@@]1(CO)[C@]2(F)CBr,29

isomer,energy
C=C/C(Cl)=C(/Cl)C(=S)Cl,0
C=CC(Cl)(Cl)C(Cl)=C=S,13
C=C/C(Cl)=C(/Cl)[C]SCl,20
ClC#CSCC=C(Cl)Cl,26

isomer,energy
CS(=O)COC(=S)CC(=O)O,0
CS(=O)COC(=S)C=C(O)O,10
CS(=O)CO/C(S)=C\C(=O)O,12
[CH2-][S+](O)COC(=S)CC(=O)O,28
C[S+](O)[CH-]OC(=S)CC(=O)O,28
C[S+]1[CH-]OC(=S)CC(O)(O)O1,39

isomer,energy
COCSC(C)=O,0
CC1(S)COCO1,5
COCOC(C)=S,9
C=C(S)OCOC,26

isomer,energy
CC/C(=C/C=N)C(C)C,0
CCC(/C=C/N)=C(C)C,0
CCC(=C=CN)C(C)C,16

isomer,energy
CC1(C)CCCC1=O,0
C=CC(C)(C)C(C)=O,19
CC1CC(=O)C1(C)C,19
C=CC(C)(C)C(=C)O,30
CC1(C)[C@@H]2CO[C@@]21C,51

isomer,energy
NC(=O)NCSCO,0
NCSC(O)C(N)=O,1
N[C@@]1(O)NCS[C@@H]1O,7
N=C(O)C(O)SCN,18
NC(O)(C=O)NCS,22
C=[NH+][C@@](N)(O)[C@@H](O)[S-],40

isomer,energy
C=C1C=CCC=C1CC,0
C#C/C(C)=C(\C=C)CC,38
CCC1=CCC=C=C1C,47

isomer,energy
CNSCC1=NC1,0
CNN1CC1C=S,9
CNN1CC12CS2,16
CNN1C/C1=C/S,21